Isomers, calculated energies in eV (gas phase, electronic energies; best shapes found; machine-learned potential, ±0.02 eV)

isomer,energy
CCC1(CF)CS1,0.00
CCCC(=S)CF,0.13
CC/C(=C\S)CF,0.19
C/C=C(/CF)CS,0.20
CC/C(=C\F)CS,0.22
CC/C(=C/S)CF,0.23

isomer,energy
CC1CCCCN1,0.00
C/C=C/CC(C)N,0.63
C=CCCC(C)N,0.73
CC(N)CC1CC1,0.93

isomer,energy
C=C(Br)/C=N\C#N,0.00
[C-]#[N+]C(C)(Br)C#N,0.22
CC(Br)=C=NC#N,0.53
N=C=NC1=C(Br)C1,1.67
CC#CN=C=NBr,1.97

isomer,energy
CCB1CCN=C1C,0.00
C=C1NCCB1CC,0.21
CC[B-]1=CC[NH+]=C1C,0.43

isomer,energy
C=CC(C(C)=O)N(C)O,0.00
CC(=O)[C@H]1[C@@H](C)ON1C,0.20
C=C/C(=C(\C)O)N(C)O,0.21
C=C/C(=C(/C)O)N(C)O,0.37

isomer,energy
CC(=O)CC(O)N(C)C,0.00
C/C(O)=C/C(O)N(C)C,0.24
C=C(O)CC(O)N(C)C,0.57